Computed reactant, transition state and product (gas phase, no zero-point energy; ±3 kJ/mol)

C=NCN(N)C#CCC → C=NCC(=C=NN)CC ([3,3] sigmatropic shift)

20
reactant, positions in Å
C -0.102 0.423 -2.559
N -0.190 1.474 -1.858
C -1.363 1.581 -1.005
N -0.974 1.646 0.396
N -0.155 2.762 0.737
C -0.477 0.472 0.873
C -0.103 -0.601 1.278
C 0.396 -1.885 1.770
C 1.531 -2.446 0.914
H 0.772 0.276 -3.185
H -0.870 -0.354 -2.563
H -2.048 0.736 -1.122
H -1.878 2.510 -1.245
H -0.766 3.566 0.788
H 0.511 2.914 -0.016
H -0.427 -2.600 1.808
H 0.737 -1.755 2.798
H 1.195 -2.606 -0.109
H 1.882 -3.397 1.315
H 2.367 -1.750 0.889

20
transition state, 92 kJ/mol above the reactant
C 0.077 0.029 -1.261
N -0.306 1.295 -1.455
C -1.475 1.578 -0.772
N -0.985 1.758 0.729
N -0.346 2.991 1.032
C -0.350 0.678 1.108
C 0.153 -0.371 0.592
C 0.452 -1.788 0.932
C 1.539 -2.420 0.071
H 1.059 -0.231 -1.637
H -0.675 -0.766 -1.363
H -2.216 0.773 -0.700
H -1.925 2.528 -1.039
H -1.050 3.711 0.942
H 0.364 3.150 0.324
H -0.465 -2.375 0.857
H 0.748 -1.813 1.981
H 1.225 -2.498 -0.969
H 1.760 -3.425 0.426
H 2.455 -1.835 0.107

20
product, -72 kJ/mol relative to the reactant
C -0.498 -0.307 -1.193
N -0.819 1.034 -1.648
C -2.014 1.236 -2.016
N -0.585 1.741 1.700
N 0.407 2.723 1.898
C -0.314 0.765 0.998
C -0.125 -0.311 0.269
C 0.455 -1.572 0.857
C 1.837 -1.913 0.304
H 0.355 -0.659 -1.777
H -1.328 -1.009 -1.359
H -2.778 0.454 -2.014
H -2.299 2.227 -2.352
H -0.077 3.589 2.081
H 0.971 2.828 1.062
H -0.232 -2.400 0.659
H 0.511 -1.460 1.939
H 1.807 -2.086 -0.771
H 2.226 -2.815 0.773
H 2.536 -1.099 0.494

Changing bonds at start, saddle and product (Å; atoms numbered as listed): C3–N4 1.45, 1.59, 4.01; C1–C7 3.97, 1.90, 1.51